Easiest reactions found, calculated (gas phase, electronic energies; products apart; closed-shell steps only; machine-learned potential)

reaction, reaction energy, barrier (kJ/mol)
C=NC1=C=CC=C(F)C1 -> C=Nc1cccc(F)c1 | -300 ± 3 | 152 ± 3
C=NC1=C=CC=C(F)C1 -> C=NC1(F)C=CC#CC1 | 62 ± 3 | 277 ± 3
C=NC1=C=CC=C(F)C1 -> C#CC1(N=C)C=C(F)C1 | 29 ± 3 | 288 ± 9
CCOC(Cl)(CC)CC -> CCO[C@H](CC)[C@H](C)Cl | 19 ± 3 | 277 ± 3
CCOC(Cl)(CC)CC -> C=C.CCC(O)(Cl)CC | 75 ± 3 | 280 ± 3
CCOC(Cl)(CC)CC -> C/C=C(\Cl)CC.CCO | 85 ± 3 | 315 ± 3
CCOC(Cl)(CC)CC -> CC=O.CCC(Cl)CC | 38 ± 3 | 378 ± 9
CCOC(Cl)(CC)CC -> C=C.CC.CCC(=O)Cl | 107 ± 3 | 386 ± 3
CC(N)(C#N)C(=O)O -> CC(N)=C=N.O=C=O | 81 ± 2 | 195 ± 2
CC(N)(C#N)C(=O)O -> CC(N)C#N.O=C=O | -37 ± 2 | 325 ± 2
O=C1N[C@H]2C[C@@H]1SCO2 -> N=CCC1SCOC1=O | 57 ± 3 | 233 ± 3
O=C1N[C@H]2C[C@@H]1SCO2 -> OC1=N[C@H]2C[C@@H]1SCO2 | 56 ± 3 | 245 ± 3
O=C1N[C@H]2C[C@@H]1SCO2 -> O=C1N=CCC1SCO | 62 ± 3 | 258 ± 3
O=C1N[C@H]2C[C@@H]1SCO2 -> O=C1NC=CC1SCO | 38 ± 3 | 271 ± 3
O=C1N[C@H]2C[C@@H]1SCO2 -> O=C1C=CC(OCS)N1 | 62 ± 3 | 290 ± 9
O=C1N[C@H]2C[C@@H]1SCO2 -> OC1=C2CC(N1)OCS2 | 214 ± 3 | 330 ± 3
O=C1N[C@H]2C[C@@H]1SCO2 -> OC1=CCC(OC=S)N1 | 112 ± 3 | 351 ± 3
O=C1N[C@H]2C[C@@H]1SCO2 -> O=C1N[C@H]2C[C@@H]1[C@H](S)O2 | 19 ± 3 | 391 ± 9
O=C1N[C@H]2C[C@@H]1SCO2 -> CC1SCOC=NC1=O | 62 ± 3 | 445 ± 3
O=C1N[C@H]2C[C@@H]1SCO2 -> O=C=NC1CCSCO1 | 36 ± 3 | 445 ± 3
CSC(C)(N)C#N -> CC(=N)C#N.CS | 75 ± 2 | 223 ± 9
CSC(C)(N)C#N -> C=S.CC(N)=C=N | 228 ± 2 | 224 ± 2
CSC(C)(N)C#N -> C=C(C#N)SC.N | 68 ± 2 | 309 ± 2
C=C1CN(C)C=C(F)P1S -> C=C1CN(C)[C@H]2SP1[C@H]2F | -11 ± 3 | 145 ± 3
C=C1CN(C)C=C(F)P1S -> C=C(CN(C)/C=C/F)P=S | 61 ± 3 | 168 ± 3
C=C1CN(C)C=C(F)P1S -> [CH2-][N+]1=CC(F)=P(S)=C(C)C1 | 186 ± 3 | 192 ± 3
C=C1CN(C)C=C(F)P1S -> C=C1CC(F)(/C=N/C)P1S | 37 ± 3 | 245 ± 3
C=C1CN(C)C=C(F)P1S -> C=CCN(C)/C=C(/F)P=S | 53 ± 3 | 254 ± 3
C=C1CN(C)C=C(F)P1S -> C/N=C/C(F)=P/S.C=C=C | 204 ± 3 | 270 ± 3